Calculated reactions, lowest barriers found (gas phase, electronic energies; products apart; closed-shell steps only; from a machine-learned potential, ±0.6 kcal/mol)

reactant: C=C(C)SC#CCBr
product: CC1(C)SC1=C=CBr
reaction energy: 0.5 kcal/mol
barrier: 52.0 kcal/mol

reactant: C=C(C)SC#CCBr
product: C#CC.S=C=CCBr
reaction energy: 23.2 kcal/mol
barrier: 53.6 kcal/mol

reactant: C=C(C)SC#CCBr
product: C=C=C.S=C=CCBr
reaction energy: 24.6 kcal/mol
barrier: 55.7 kcal/mol

reactant: C=C(C)SC#CCBr
product: C=C=C.SC#CCBr
reaction energy: 39.5 kcal/mol
barrier: 78.4 kcal/mol

reactant: C=C(/C(=C\C)C(N)=O)C(N)O
product: C=C(C=O)/C(=C\C)C(N)=O.N
reaction energy: 9.9 kcal/mol
barrier: 37.2 kcal/mol

reactant: C=C(/C(=C\C)C(N)=O)C(N)O
product: C=C(C=N)/C(=C\C)C(N)=O.O
reaction energy: 14.9 kcal/mol
barrier: 60.0 kcal/mol

reactant: CC/N=C(\F)C(O)CN
product: CCN=C=C(O)CN.F
reaction energy: 33.8 kcal/mol
barrier: 55.8 kcal/mol